Computed barriers and reaction energies (electronic energies, gas phase; products apart; closed-shell steps only)

O=C=[C:3]=C1OC[CH:2]([CH3:1])[O:4]1 → O=C=[CH:3]C(OC[CH:2]=[CH2:1])=[O:4] (rearrangement): broken C1–H5, C2–O4; formed C3–H5; Ea = 2.52 ± 0.02 eV, ΔE -0.68 ± 0.02 eV

O=C=C=C1OC[CH:2]([CH3:1])[O:3]1 → O=C=C=C(OC[CH:2]=[CH2:1])[OH:3] (rearrangement): broken C1–H4, C2–O3; formed O3–H4; Ea = 3.01 ± 0.02 eV, ΔE 0.52 ± 0.02 eV

C[CH:1]1[CH2:2][O:3][C:4](=C=C=O)[O:5]1 → C[CH2:1][CH:2]=[O:3].O=C=C=[C:4]=[O:5] (fragmentation): broken C1–O5, C2–H6, O3–C4; formed C1–H6; Ea = 3.19 ± 0.02 eV, ΔE -0.13 ± 0.02 eV

N[C@@H]1[CH:1]=C[C@@H:2]2C[N:3]12 → N[C@@H]1[C@@H:1]2C=[CH:2]C[N:3]12 ([1,3] shift of a group): broken C2–N3; formed C1–N3; Ea = 1.77 ± 0.09 eV, ΔE 0.01 ± 0.02 eV

N[C@@H]1[CH:1]=C[C@@H:2]2[CH2:3][N:4]12 → NC1[CH2:1]C=[CH:2][CH:3]=[N:4]1 (rearrangement): broken C2–N4, C3–H5; formed C1–H5; Ea = 2.54 ± 0.02 eV, ΔE -0.96 ± 0.02 eV

C1[C@@H]2N1[C@H]([NH2:1])[CH:2]=[CH:3]2 → C1[C@@H]2N1[C@@H]1[NH:1][C@@H:2]1[CH2:3]2 (rearrangement): broken N1–H4; formed N1–C2, C3–H4; Ea = 3.53 ± 0.02 eV, ΔE 0.61 ± 0.02 eV

C1=C[C@@H:2]([NH2:1])[N:3]2C[C@@H]12 → C(=C/[CH:2]=[NH:1])/C1C[NH:3]1 (rearrangement): broken N1–H4, C2–N3; formed N3–H4; Ea = 3.65 ± 0.03 eV, ΔE 0.42 ± 0.02 eV